Isomers by computed energy, kcal/mol (gas phase, electronic energies; best shapes found)

O=Cc1cccnc1  0.0
O=C=C1C=NC=CC1  31.4 ± 0.6
[C-]#[N+]/C=C\C=C\C=O  48.0 ± 0.6

---

ClCc1cccnc1-c1cccs1  0.0
C=c1cccn/c1=C1\SC=CC1Cl  39.6 ± 0.9
Cl/C=c1/cccn/c1=C1/CC=CS1  41.8 ± 0.9
ClCc1cccnc1C1=[SH]#CC=C1  80.0 ± 0.9

---

O=[N+]([O-])Nc1ncccc1Cl  0.0
[O-]/[N+](O)=N\c1ncccc1Cl  9.6 ± 0.8
N=C1N=CC=CC1(Cl)ON=O  13.3 ± 0.8
N=[N+]([O-])Oc1ncccc1Cl  14.8 ± 0.8
N=c1c(Cl)cccn1[N+](=O)[O-]  22.5 ± 0.8

---

CC1(O)CCC(=O)C(=O)C1  0.0
C[C@@H]1C(=O)C(=O)C[C@@]1(C)O  2.6 ± 0.4
CC1CC(=O)C(O)=CCO1  12.6 ± 0.4
CC1CC(=O)C(=O)CCO1  13.5 ± 0.4
C=C[C@@]1(O)O[C@H](C)CC1=O  16.0 ± 0.4
C=CC(=O)C(=O)CC(C)O  18.1 ± 0.4
C=CC(=O)/C(O)=C/C(C)O  20.5 ± 0.4

---

C1=PCN1  0.0
C1=NCP1  2.4 ± 0.3
C=NC=P  3.4 ± 0.3

---

CC(=O)Nc1cccn([N+](=O)[O-])c1=O  0.0
CC(=O)Nc1cccnc1O[N+](=O)[O-]  8.3 ± 1.0
CC(=O)Nc1cccnc1OON=O  34.4 ± 1.0

---

NC(=O)c1cccnc1Cl  0.0
N=C(O)c1cccnc1Cl  12.1 ± 0.7
O=C1N[C@@]12C=CC=N[C@H]2Cl  65.9 ± 0.7

---

CO/C(O)=N/C(=O)C(=N)C=N  0.0
CO/C(N=C=O)=C(\C=N)NO  51.8 ± 0.8
COC1=NC(=O)C1(C=N)NO  59.6 ± 0.8

---

C[C@@H]1C(C)(C)CS[C@@]1(F)S  0.0
C[C@@H]1C(C)(C)CS[C@]1(F)S  1.2 ± 0.7
CC(C(F)=S)C(C)(C)CS  12.0 ± 0.7
CC[C@@](C)(S)[C@@H](C)C(F)=S  13.6 ± 0.7
CC(C=S)C(C)(C)CSF  32.8 ± 0.7

---

CC#Cc1ccccn1  0.0
C1=C(c2ccccn2)C1  20.5 ± 0.6
C=C=C=C1C=CC=CN1  28.0 ± 0.6
C=C=C=C1CC=CC=N1  40.8 ± 0.6
CC#CC1=NC=C=CC1  75.4 ± 0.6